Isomers by computed energy, kcal/mol (gas phase, no zero-point energy; best shapes found; ±0.6 kcal/mol)

| isomer | energy |
|---|---|
| N[C@H]1CC[C@@H]2CNO[C@@]21O | 0.0 |
| N[C@H]1CC[C@H](CNO)C1=O | 6.8 |
| NC1CCC(CNO)=C1O | 13.2 |
| NCCCC1CN(O)C1=O | 17.1 |
| N[C@H]1CC[C@@H]2CN(O)[C@@]21O | 21.1 |
| NC(C=O)CC/C=C/NO | 30.6 |

---

| isomer | energy |
|---|---|
| N/C(Br)=N\C(=O)[SiH](O)Br | 0.0 |
| N=C(Br)/N=C(\O)[SiH](O)Br | 4.7 |
| N/C(Br)=N\C(O)=[Si](/O)Br | 41.9 |

---

| isomer | energy |
|---|---|
| CC[C@H]1C[C@](C)(N)C(=O)O1 | 0.0 |
| C[C@]1(N)C[C@@H](O)CCC1=O | 6.7 |
| CC(C)(N)C(=O)CCC=O | 19.3 |
| C=C(N)CC(O)CCC=O | 28.5 |

---

| isomer | energy |
|---|---|
| N#CC1CCN1P=O | 0.0 |
| N#CC1=CCN1PO | 25.6 |
| N#CC1=[N+](P[O-])CC1 | 41.6 |

---

| isomer | energy |
|---|---|
| CCC(O)=C=CC(O)=S | 0.0 |
| C#CC(O)(CC)C(=O)S | 4.2 |
| C#CC(O)(CC)C(O)=S | 6.5 |
| C=C1OC1(CC)C(O)=S | 7.8 |
| CCC1(O)SC=C=C1O | 30.4 |

---

| isomer | energy |
|---|---|
| C/C(O)=C1\CC1P=O | 0.0 |
| CC(O)=C=C/C=P/O | 0.3 |
| CC(=O)C1=CC1PO | 13.3 |